Isomers by computed energy, kcal/mol (gas phase, electronic energies; best shapes found; ±0.6 kcal/mol)

C[C@@H]1C(=O)[C@@H]2C=N[SiH2]C[C@H]12  0.0
C[C@@H]1C(=O)[C@H](C#N)[C@@H]1C[SiH3]  17.9
C[C@]1(C=O)[C@H](C#N)[C@@H]1C[SiH3]  20.1

C=C(CC)CP(C)Cl  0.0
C=C(C)CCP(C)Cl  0.2
CCC1(CC)CP1Cl  2.3

C[C@@H]1C=C(CO)C(=O)C[C@H]1C  0.0
C/C=C(C)/C=C(/CO)C(C)=O  22.8
CC(C)=C(C)/C=C(\C=O)CO  25.3
C/C(=C/C(=C=O)CO)C(C)C  29.2

CC(=C=O)CC(C)(C)C#N  0.0
CC1(C)CC(=C=O)CC1=N  1.4
CC(C)CC(=C=O)CC#N  3.0
CC1(C)[C@@H]2C(=C=O)C[C@@]21N  38.6